Computed reactions, easiest found (gas phase, no zero-point energy; products apart; closed-shell steps only; from a machine-learned potential)

Reactant: CC#CCOCOCC(=O)O
Product: C=C=CC.O=COCC(=O)O
Reaction energy: -10.4 ± 0.5 kcal/mol
Barrier: 47.9 ± 0.4 kcal/mol

Reactant: CC#CCOCOCC(=O)O
Product: C=C(O)O.CC#CCOC=O
Reaction energy: +12.1 ± 0.4 kcal/mol
Barrier: 69.7 ± 0.5 kcal/mol

Reactant: CC#CCOCOCC(=O)O
Product: CC#CCOCOC=C(O)O
Reaction energy: +26.6 ± 0.4 kcal/mol
Barrier: 76.6 ± 0.4 kcal/mol

Reactant: CC#CCOCOCC(=O)O
Product: C=C=C=C.O=C(O)COCO
Reaction energy: +23.5 ± 0.5 kcal/mol
Barrier: 78.7 ± 0.5 kcal/mol

Reactant: CC#CCOCOCC(=O)O
Product: CC#CCOCOC.O=C=O
Reaction energy: -6.7 ± 0.4 kcal/mol
Barrier: 82.0 ± 0.4 kcal/mol

Reactant: CC#CCOCOCC(=O)O
Product: CC#CCOCOC=C=O.O
Reaction energy: +48.0 ± 0.4 kcal/mol
Barrier: 90.9 ± 0.4 kcal/mol

Reactant: c1ccc(OCOCOCC2CO2)cc1
Product: O=CCCOCOCOc1ccccc1
Reaction energy: -24.3 ± 0.6 kcal/mol
Barrier: 60.6 ± 2.1 kcal/mol

Reactant: c1ccc(OCOCOCC2CO2)cc1
Product: CC(=O)COCOCOc1ccccc1
Reaction energy: -32.2 ± 0.6 kcal/mol
Barrier: 64.6 ± 2.1 kcal/mol

Reactant: c1ccc(OCOCOCC2CO2)cc1
Product: COc1ccccc1.O=COCC1CO1
Reaction energy: -8.6 ± 0.6 kcal/mol
Barrier: 76.7 ± 0.6 kcal/mol